Computed activation energies (gas phase, no zero-point energy; ±0.6 kcal/mol)

reaction, barrier (kcal/mol)
C=C(C)C(C)CC[SiH3] >> C[C@H]1CC[SiH2]C[C@H]1C  52
C=C(C)C(C)CC[SiH3] >> C=C[SiH3].CC=C(C)C  54
C=C(C)C(C)CC[SiH3] >> CC1CC[SiH2]C1(C)C  63
C=C(C)C(C)CC[SiH3] >> CCC(C)/C(C)=C\[SiH3]  86
C=C(C)C(C)CC[SiH3] >> C.C#CC(C)CC[SiH3]  120
C[C@]1(Br)C[C@H]1S/C=C\S >> CC1(Br)CC1.S=CC=S  55
C[C@]1(Br)C[C@H]1S/C=C\S >> CC1(Br)C=C1.S=CCS  64
O=C1NCC2=C1CC2 >> C=C1CNC(=O)C1=C  33
O=C1NCC2=C1CC2 >> [O-]C1=C2CCC2C=[NH+]1  51
O=C1NCC2=C1CC2 >> OC1=NCC2=C1CC2  52
O=C1NCC2=C1CC2 >> N/C=C1/CCC1=C=O  67
O=C1NCC2=C1CC2 >> O=C=NCC1=CCC1  89
O=C1NCC2=C1CC2 >> OC1=C2CC=C2CN1  96
O=C1NCC2=C1CC2 >> OC1=C2CCC2=CN1  102
O=C(O)C#C[C@H]1[C@H]2ON12 >> O=C/N=C/C#CC(=O)O  11